Computed reactant, transition state and product (gas phase, electronic energies; ±0.6 kcal/mol)

CP(O)C(N)C(=O)Cl → CP(O)C(N)=C=O.Cl (loss of hydrogen chloride)

Start (Å)
C -1.822 -0.838 0.060
P -0.187 -0.926 -0.731
O -0.639 -0.133 -2.106
C 0.611 0.479 0.249
N 0.429 0.203 1.664
C 2.078 0.550 -0.050
O 2.965 0.437 0.728
Cl 2.427 0.821 -1.780
H -2.488 -1.498 -0.493
H -2.225 0.175 0.028
H -1.755 -1.189 1.087
H 0.011 -0.264 -2.799
H 0.164 1.413 -0.113
H 1.250 0.476 2.188
H -0.371 0.697 2.029

Saddle point (Å), 37.5 kcal/mol above the start
C -1.573 -1.133 0.254
P -0.133 -0.881 -0.832
O -0.813 0.158 -1.849
C 0.804 0.410 0.321
N 0.260 1.048 1.492
C 2.052 -0.191 0.606
O 3.036 -0.693 0.822
Cl 1.942 1.104 -2.374
H -2.266 -1.783 -0.280
H -2.086 -0.199 0.482
H -1.273 -1.643 1.170
H -0.081 0.534 -2.403
H 1.117 1.071 -0.555
H 0.041 2.013 1.291
H -0.578 0.586 1.814

Product (Å), 21.1 kcal/mol from the start
C -1.660 -1.293 0.287
P -0.151 -0.968 -0.679
O -0.821 0.226 -1.605
C 0.750 0.039 0.538
N 0.253 1.166 1.277
C 1.999 -0.356 0.776
O 3.076 -0.737 0.951
Cl 2.046 1.987 -2.156
H -2.387 -1.790 -0.352
H -2.096 -0.365 0.659
H -1.417 -1.949 1.122
H -0.285 0.401 -2.383
H 1.772 1.342 -1.078
H -0.193 1.819 0.646
H -0.436 0.879 1.959

Changing bonds at start, saddle and product (Å; atoms numbered as listed): C4-H13 1.10, 1.14, 2.31; C6-Cl8 1.79, 3.25, 3.75; Cl8-H13 2.87, 2.00, 1.29